Calculated reactions (gas phase, no zero-point energy; relative to separate molecules; closed-shell steps only; from a machine-learned potential)

**C/C(O)=C\N(C)S**

| product | barrier (kJ/mol) | kind |
|---|---|---|
| CC(O)/C=[N+](/C)[S-] | 130 ± 2 | [1,4] hydrogen shift |
| C=C(O)/C=N/C.S | 159 ± 9 | loss of hydrogen sulfide |
| CC(=O)CN(C)S | 242 ± 2 | [1,3] hydrogen shift |
| C[C@@H](O)[C@@H]1SN1C | 270 ± 2 |  |

**CSc1ccon1**

| product | barrier (kJ/mol) | kind |
|---|---|---|
| Cn1occc1=S | 286 ± 2 | [1,3] shift of a group |
| C=[S+]C(=N)/C=C\[O-] | 288 ± 9 |  |
| [CH2-]/[S+]=c1/cco[nH]1 | 371 ± 9 | [1,4] hydrogen shift |
| CSC(=N)C=C=O | 383 ± 2 |  |
| C=[S+]C1=CCO[N-]1 | 447 ± 2 | [1,5] hydrogen shift |

**C[C@@H](O)[C@@](N)(C#CN)N[SiH3]**

| product | barrier (kJ/mol) | kind |
|---|---|---|
| CC(O)C(=N)N.NC#C[SiH3] | 190 ± 3 |  |
| C[C@@H](O)[C@@](N)(C#C[NH-])[NH2+][SiH3] | 194 ± 3 | [1,5] hydrogen shift |
| CC(O)/C(C#CN)=N/[SiH3].N | 221 ± 3 | loss of ammonia |
| CC(O)C(=N)C#CN.N[SiH3] | 243 ± 3 |  |

**C/C=C(/CC)N1CO1**

| product | barrier (kJ/mol) | kind |
|---|---|---|
| C=O.CCC1=NC1C | 104 ± 2 | loss of formaldehyde |
| C=C/C(CC)=N/CO | 168 ± 2 |  |

**[CH2-][S+](C)C.[N-]=[N+]=NCF**

| product | barrier (kJ/mol) | kind |
|---|---|---|
| C[S+](C)C[N-]/N=N/CF | 22 ± 3 | addition |
| C=NCF.CSC.N#N | 98 ± 3 | loss of nitrogen |

**C=C=C(N)OC.COC1CC1=O**

| product | barrier (kJ/mol) | kind |
|---|---|---|
| C=C(C(=N)OC)[C@@]1(O)C[C@H]1OC | -6 ± 4 | addition |
| C=C[C@@](N)(OC)OC1=C[C@@H]1OC | 101 ± 4 | addition |
| C=C=C(NC(=O)C(C)OC)OC | 109 ± 4 |  |